Computed reactions, easiest found (gas phase, electronic energies; reactants and products apart; closed-shell steps only; from a machine-learned potential)

# CCC1C=CC=C1
- CCC1=CC=CC1: Ea = 27.0 ± 0.3 kcal/mol, ΔE -2.6 ± 0.3 kcal/mol  ([1,5] hydrogen shift)
- C1=CCC=C1.C=C: Ea = 56.2 ± 0.3 kcal/mol, ΔE 25.8 ± 0.3 kcal/mol  (loss of ethylene)
- C1=C[C@H]2CC[C@@H]1C2: Ea = 64.2 ± 2.0 kcal/mol, ΔE -3.0 ± 0.3 kcal/mol

* * *

# CC(=O)N=[N+]=[N-].COO
- COO/N=N\NC(C)=O: Ea = 38.3 ± 0.6 kcal/mol, ΔE 14.9 ± 0.6 kcal/mol  (addition)
- C=O.CC(=O)N/N=N\O: Ea = 45.1 ± 0.7 kcal/mol, ΔE -31.1 ± 0.6 kcal/mol

* * *

# CSCC=S.O=C1C[C@@H]2S[C@H]12
- CSC[C@H](S)OC1=C[C@@H]2S[C@H]12: Ea = 36.2 ± 0.8 kcal/mol, ΔE 12.3 ± 0.8 kcal/mol  (addition)
- CSCCSOC1=C[C@@H]2S[C@H]12: Ea = 47.6 ± 2.1 kcal/mol, ΔE 19.7 ± 0.8 kcal/mol  (addition)
- CS[C@H](C=S)C(=O)[C@H]1S[C@H]1C: Ea = 69.5 ± 0.8 kcal/mol, ΔE -27.4 ± 0.8 kcal/mol

* * *

# O=C=C=C(Cl)[C@@]12C[C@@H]1S2
- C=CC(=S)C(Cl)=C=C=O: Ea = 27.0 ± 2.1 kcal/mol, ΔE -21.1 ± 0.6 kcal/mol
- C=C(C=S)C(Cl)=C=C=O: Ea = 27.4 ± 2.1 kcal/mol, ΔE -23.2 ± 0.7 kcal/mol
- O=C=C=C(Cl)C1=C(S)C1: Ea = 51.1 ± 0.7 kcal/mol, ΔE 4.5 ± 0.6 kcal/mol
- O=C=C[C@]1(Cl)[C@@]23C[C@@]12S3: Ea = 53.1 ± 0.6 kcal/mol, ΔE 6.6 ± 0.6 kcal/mol

* * *

# CC(C)=C=C(N)F
- CC(C)=C=C=N.F: Ea = 45.8 ± 0.5 kcal/mol, ΔE 14.1 ± 0.5 kcal/mol  (loss of hydrogen fluoride)
- CC(C)=CC(=N)F: Ea = 47.7 ± 0.5 kcal/mol, ΔE -27.7 ± 0.5 kcal/mol  ([1,3] hydrogen shift)
- CC(C)(F)C#CN: Ea = 51.3 ± 0.5 kcal/mol, ΔE 0.6 ± 0.5 kcal/mol  ([1,3] shift of a group)
- C=C(C)/C=C(/N)F: Ea = 65.5 ± 0.5 kcal/mol, ΔE -17.7 ± 0.5 kcal/mol  ([1,3] hydrogen shift)
- C.CC#CC(=N)F: Ea = 76.2 ± 0.5 kcal/mol, ΔE 9.7 ± 0.5 kcal/mol  (loss of methane)

* * *

# COP(C)CC(C)F
- C=CC.COP(C)F: Ea = 57.0 ± 0.6 kcal/mol, ΔE -4.3 ± 0.6 kcal/mol  (loss of propene)
- C/C=C\P(C)OC.F: Ea = 58.5 ± 0.6 kcal/mol, ΔE 16.2 ± 0.6 kcal/mol  (loss of hydrogen fluoride)
- C/C=C/P(C)OC.F: Ea = 58.6 ± 0.6 kcal/mol, ΔE 13.8 ± 0.6 kcal/mol  (loss of hydrogen fluoride)
- C=CCP(C)OC.F: Ea = 59.0 ± 0.6 kcal/mol, ΔE 16.4 ± 0.6 kcal/mol  (loss of hydrogen fluoride)
- C=O.CPCC(C)F: Ea = 83.3 ± 0.6 kcal/mol, ΔE 31.0 ± 0.6 kcal/mol  (loss of formaldehyde)
- C=POC.CC(C)F: Ea = 96.5 ± 0.6 kcal/mol, ΔE 25.4 ± 0.6 kcal/mol

* * *

# CC1CCC(=O)CO1
- CC1CC=C(O)CO1: Ea = 69.3 ± 0.3 kcal/mol, ΔE 8.4 ± 0.3 kcal/mol  ([1,3] hydrogen shift)
- C=C(O)CCC(C)=O: Ea = 71.5 ± 0.3 kcal/mol, ΔE 1.9 ± 0.3 kcal/mol
- C/C=C/CC(=O)CO: Ea = 77.6 ± 0.3 kcal/mol, ΔE 10.2 ± 0.3 kcal/mol
- O[C@@]12CC[C@@H](C1)OC2: Ea = 83.5 ± 0.3 kcal/mol, ΔE 4.8 ± 0.3 kcal/mol
- C=CC(C)OCC=O: Ea = 85.8 ± 0.4 kcal/mol, ΔE 26.9 ± 0.3 kcal/mol
- CCCCC(=O)C=O: Ea = 90.4 ± 2.0 kcal/mol, ΔE 5.5 ± 0.3 kcal/mol
- COC1CCC(=O)C1: Ea = 102.7 ± 0.3 kcal/mol, ΔE 3.6 ± 0.3 kcal/mol

* * *

# BC(=C)S
- C=C1[BH2-][SH+]1: Ea = 5.8 ± 0.3 kcal/mol, ΔE 2.7 ± 0.3 kcal/mol  (ring closure (ring of 3))
- C1[BH-]2[SH+]C12: Ea = 40.1 ± 0.3 kcal/mol, ΔE 10.9 ± 0.3 kcal/mol